Retro-[2+2] cycloaddition, calculated (gas phase, electronic energies; products apart; closed-shell steps only)

reaction energy, barrier in kcal/mol
- CNS[C@]1(C)CC[C@H]1C → C=C(C)SNC.C=CC: 21.2 ± 0.6, 74.7 ± 2.1
- C[C@]1(Cl)OC[C@@H]1C=O → C/C(Cl)=C\C=O.C=O: 12.5 ± 0.6, 58.8 ± 0.6
- N#C[C@]12C=C[C@H]1CC2 → C=C.N#CC1=CC=C1: 56.2 ± 0.6, 64.9 ± 0.6
- C[C@H]1O[C@@H](S)N1O → C/C=N/O.O=CS: -8.7 ± 0.5, 45.5 ± 0.5
- C[C@]1(Cl)OC[C@@H]1C=O → C=CC=O.CC(=O)Cl: -4.3 ± 0.6, 53.9 ± 0.6
- C1=N[C@H]2CCO[C@@H]12 → C#N.C1=COCC1: -0.3 ± 0.5, 53.6 ± 2.1